Calculated reactions, lowest barriers found (gas phase, electronic energies; reactants and products apart; closed-shell steps only; machine-learned potential)

From COCC=O.NCC(N)C=O

| product | barrier (kcal/mol) | reaction energy (kcal/mol) | kind |
|---|---|---|---|
| CO/C=C\O[C@H](O)[C@H](N)CN | 34 ± 1 | -5 ± 1 | addition |

---

From C[C@]1([SiH3])[C@@H]2CON1CC(=O)C2

| product | barrier (kcal/mol) | reaction energy (kcal/mol) | kind |
|---|---|---|---|
| C[C@@]1([SiH3])N=CC(=O)C[C@H]1CO | 46 ± 1 | -27 ± 1 |  |
| C=N[C@@](C)([SiH3])[C@@H]1COC(=O)C1 | 48 ± 1 | -34 ± 1 |  |
| C[C@]1([SiH3])[C@H]2C=C(O)CN1OC2 | 69 ± 1 | 9 ± 1 | [1,3] hydrogen shift |
| C[C@]12[SiH2][C@]3(O)C[C@H]1CON2C3 | 73 ± 1 | 2 ± 1 |  |
| C[C@]1([SiH3])[C@@H]2CON1C[C@H]2C=O | 77 ± 1 | 11 ± 1 |  |

---

From C[C@]12CC[C@H]1O2.SC1=CSC1

| product | barrier (kcal/mol) | reaction energy (kcal/mol) | kind |
|---|---|---|---|
| C[C@]12CC[C@H]1[O+]2/C=C(/S)C[S-] | 71 ± 1 | 41 ± 1 |  |

---

From C[SiH2]C(C)(F)CN=C=O

| product | barrier (kcal/mol) | reaction energy (kcal/mol) | kind |
|---|---|---|---|
| C[Si@H]1N(C=O)C[C@@]1(C)F | 55 ± 1 | -11 ± 1 |  |
| C=C(CN=C=O)[SiH2]C.F | 55 ± 1 | 13 ± 1 | loss of hydrogen fluoride |
| C[Si@H]1N(C=O)C[C@]1(C)F | 55 ± 1 | -11 ± 1 |  |
| C[SiH2]CC(C)(F)N=C=O | 68 ± 1 | -10 ± 1 |  |
| C/[SiH]=C(\C)CN=C=O.F | 72 ± 1 | 30 ± 1 | loss of hydrogen fluoride |
| C=C(F)[SiH2]C.C=NC=O | 74 ± 1 | 45 ± 1 |  |
| C/[SiH]=C(/C)F.C=NC=O | 80 ± 1 | 68 ± 1 |  |
| C/[SiH]=C(\C)F.C=NC=O | 81 ± 1 | 68 ± 1 |  |
| C[SiH2]C1(F)CN=C(O)C1 | 82 ± 1 | 1 ± 1 |  |

---

From C=C(S)C(C)COCCC

| product | barrier (kcal/mol) | reaction energy (kcal/mol) | kind |
|---|---|---|---|
| CCCOCC(C)C(C)=S | 54 ± 1 | -5 ± 1 | [1,3] hydrogen shift |
| C=C=S.CCCOCCC | 72 ± 1 | 24 ± 1 |  |
| C=C(C)C(=C)S.CCCO | 73 ± 1 | 13 ± 1 |  |
| C=C(S)C(C)CO.C=CC | 74 ± 1 | 15 ± 1 | loss of propene |
| C=C(S)C(C)C.CCC=O | 89 ± 1 | 3 ± 1 |  |

---

From N#COC1CN=N1

| product | barrier (kcal/mol) | reaction energy (kcal/mol) | kind |
|---|---|---|---|
| C=N/N=C/OC#N | 30 ± 1 | -15 ± 1 | ring opening |
| C=COC#N.N#N | 30 ± 2 | -61 ± 1 | retro-[2+2] cycloaddition |
| O=C=NN1CC=N1 | 37 ± 1 | -1 ± 1 | [3,3] sigmatropic shift |
| C1=CN=N1.N=C=O | 56 ± 1 | 25 ± 1 | loss of isocyanic acid |
| O=C=NC1CN=N1 | 59 ± 1 | -29 ± 1 | [1,3] shift of a group |